Calculated reactions, lowest barriers found (gas phase, no zero-point energy; reactants and products apart; closed-shell steps only; ±0.5 kcal/mol)

C=CCC(C)=O.NN
* C=CCC(C)(O)NN, reaction energy -15 kcal/mol; Ea = 27 kcal/mol  (addition)
* CC(=O)CC(C)NN, reaction energy -24 kcal/mol; Ea = 45 kcal/mol  (addition)
* CC(=O)CCCNN, reaction energy -21 kcal/mol; Ea = 45 kcal/mol  (addition)

CC#C/C=C/CC#CC
* CC1=C=CC2CC2=C1C, reaction energy 27 kcal/mol; Ea = 57 kcal/mol
* CC#CC1C=CC=C1C, reaction energy -28 kcal/mol; Ea = 68 kcal/mol

C=C(O)[SiH2]C(C)=O
* CC1(O)CC(=O)[SiH2]1, reaction energy 9 kcal/mol; Ea = 44 kcal/mol
* C=C=O.CC(O)=[SiH2], reaction energy 49 kcal/mol; Ea = 52 kcal/mol  (loss of ketene)
* C=C1OC(C)(O)[SiH2]1, reaction energy 14 kcal/mol; Ea = 52 kcal/mol
* C=C(O)/[SiH]=C(/C)O, reaction energy 26 kcal/mol; Ea = 61 kcal/mol  ([1,3] hydrogen shift)
* CC(=O)[SiH2]C(C)=O, reaction energy -3 kcal/mol; Ea = 65 kcal/mol  ([1,3] hydrogen shift)
* C=C(O)[SiH2]C(=C)O, reaction energy 7 kcal/mol; Ea = 67 kcal/mol  ([1,3] hydrogen shift)